Loss of isocyanic acid, calculated (electronic energies, gas phase; products apart; closed-shell steps only; from a machine-learned potential, ±3 kJ/mol)

(barrier, reaction energy; kJ/mol)
CC(C)C(CN)OC#N | CC(C)/C=C\N.N=C=O | 144 | -36
N#CC(O)C(=N)O | N=C=CO.N=C=O | 214 | 133
N#CC(O)C(=N)O | N#CCO.N=C=O | 345 | 11
CO[C@@H](O)[C@H](CN)C(N)=O | COC(O)CCN.N=C=O | 386 | 93
CC(C)C(CN)OC#N | CC(C)CC=N.N=C=O | 199 | -45
C[C@@H]1N[Si@@H]1C(=N)OF | C[C@@H]1N[Si@@H]1F.N=C=O | 48 | -527